Computed reactions and their energies (electronic energies, gas phase; relative to separate molecules; products apart, ions in contact; closed-shell steps only)

{"reactant": "CCC1=NC(=O)C1(N)F", "reactions_ev": [{"product": "CCC1=NC(=O)C1=N.F", "reaction_energy": 0.54, "error": 0.03, "type": "loss of hydrogen fluoride"}, {"product": "CCC#N.NC(F)=C=O", "reaction_energy": 1.12, "error": 0.03, "type": "retro-[2+2] cycloaddition"}, {"product": "CCC#[N+]/C([O-])=C(\\N)F", "reaction_energy": 2.14, "error": 0.09, "type": "ring opening"}, {"product": "NC1(F)C(O)=NC12CC2", "reaction_energy": 0.84, "error": 0.03}]}

---

{"reactant": "C[C@@]1(Cl)N=C(N)C[C@@H]1CN", "reactions_ev": [{"product": "C[C@@]1(Cl)NC(=N)C[C@@H]1CN", "reaction_energy": 0.04, "error": 0.03, "type": "[1,3] hydrogen shift"}, {"product": "C=C(Cl)C(CN)CC(=N)N", "reaction_energy": 1.01, "error": 0.03}, {"product": "C[C@H](CN)[C@](C)(Cl)N=C=N", "reaction_energy": 0.99, "error": 0.03}, {"product": "C=N.CC1(Cl)CCC(N)=N1", "reaction_energy": 0.99, "error": 0.03}]}

---

{"reactant": "FC1=C(Cl)NC1.FC1NOC1=S", "reactions_ev": [{"product": "FC1=C(S[C@@]2(F)CN[C@@H]2Cl)ON1", "reaction_energy": -0.49, "error": 0.04, "type": "addition"}]}

---

{"reactant": "CC1C=C(C=O)CC1=O", "reactions_ev": [{"product": "C=C(C=O)/C=C(/C)C=O", "reaction_energy": 0.89, "error": 0.02}, {"product": "O=C1C/C(=C/O)[C@@H]2C[C@H]12", "reaction_energy": 0.77, "error": 0.02}, {"product": "CC1C=C(C=O)C=C1O", "reaction_energy": 0.5, "error": 0.02, "type": "[1,3] hydrogen shift"}, {"product": "CC1=C/C(=C/O)CC1=O", "reaction_energy": -0.05, "error": 0.02, "type": "[1,5] hydrogen shift"}, {"product": "O=C1C/C(=C\\O)[C@@H]2C[C@H]12", "reaction_energy": 0.74, "error": 0.02}]}

---

{"reactant": "COC/[NH+]=C\\CCC(C)=O", "reactions_ev": [{"product": "COC/[NH+]=C\\C/C=C(/C)O", "reaction_energy": 0.47, "error": 0.03, "type": "[1,3] hydrogen shift"}, {"product": "C=C(O)CC/C=[NH+]\\COC", "reaction_energy": 0.63, "error": 0.03, "type": "[1,3] hydrogen shift"}, {"product": "C/[NH+]=C\\CCC(C)=O.C=O", "reaction_energy": 0.11, "error": 0.03, "type": "loss of formaldehyde"}]}

---

{"reactant": "C[C@@]12C[C@@H]1CS2.N=C=NN=O", "reactions_ev": [{"product": "C[C@]1(N=C=N)SC[C@H]1CN=O", "reaction_energy": -1.77, "error": 0.03}]}

---

{"reactant": "C#CC(N)(CC=C)C(=O)SC", "reactions_ev": [{"product": "C=CCC=C=C(N)C(=O)SC", "reaction_energy": -0.37, "error": 0.03, "type": "[3,3] sigmatropic shift"}, {"product": "CSC(=O)C12CC=CC[C-]1[NH2+]2", "reaction_energy": 0.88, "error": 0.03}]}

---

{"reactant": "CC1(O)CCCNC1", "reactions_ev": [{"product": "C=C1CCCNC1.O", "reaction_energy": 0.85, "error": 0.02, "type": "loss of water"}, {"product": "CC1=CNCCC1.O", "reaction_energy": 0.57, "error": 0.03, "type": "loss of water"}, {"product": "C.O=C1CCCNC1", "reaction_energy": 0.61, "error": 0.02, "type": "loss of methane"}, {"product": "CCCNCC(C)=O", "reaction_energy": 0.47, "error": 0.02}, {"product": "CNCCCC(C)=O", "reaction_energy": 0.5, "error": 0.02}, {"product": "C[C@@H](O)[C@H]1CCCN1", "reaction_energy": 0.25, "error": 0.02}]}

---

{"reactant": "C/C(O)=C(\\O)C(C)CCl", "reactions_ev": [{"product": "CC(=O)[C@@H](O)[C@H](C)CCl", "reaction_energy": -0.6, "error": 0.03, "type": "[1,3] hydrogen shift"}, {"product": "C/C=C(\\O)C(C)=O.CCl", "reaction_energy": 0.14, "error": 0.03, "type": "loss of chloromethane"}, {"product": "C[C@H](CCl)C(=O)[C@@H](C)O", "reaction_energy": -0.51, "error": 0.03, "type": "[1,3] hydrogen shift"}, {"product": "C/C=C(/O)C(C)=O.CCl", "reaction_energy": 0.38, "error": 0.03, "type": "loss of chloromethane"}, {"product": "C.CC(=O)/C(O)=C\\CCl", "reaction_energy": 0.39, "error": 0.03, "type": "loss of methane"}, {"product": "CC(O)=C=C(C)CCl.O", "reaction_energy": 1.09, "error": 0.03, "type": "loss of water"}, {"product": "C.CC(CCl)C(O)=C=O", "reaction_energy": 1.09, "error": 0.03, "type": "loss of methane"}, {"product": "CC(O)=C=O.CCCCl", "reaction_energy": 1.25, "error": 0.03}]}

---

{"reactant": "N[C@@H]1C[C@H](F)CO1", "reactions_ev": [{"product": "N=CCC(F)CO", "reaction_energy": 0.47, "error": 0.02}, {"product": "N[C]CC(F)CO", "reaction_energy": 1.84, "error": 0.02}, {"product": "F.NC1C=CCO1", "reaction_energy": 0.62, "error": 0.02, "type": "loss of hydrogen fluoride"}, {"product": "N/C=C\\C(F)CO", "reaction_energy": 0.47, "error": 0.02}, {"product": "F.N=CCCC=O", "reaction_energy": 0.55, "error": 0.02, "type": "loss of hydrogen fluoride"}, {"product": "F.NC1CC=CO1", "reaction_energy": 0.47, "error": 0.02, "type": "loss of hydrogen fluoride"}, {"product": "N[C@H]1OCC[C@H]1F", "reaction_energy": 0.04, "error": 0.02}, {"product": "CC(F)COC=N", "reaction_energy": 0.21, "error": 0.02}, {"product": "C=C(F)CC(N)O", "reaction_energy": 0.32, "error": 0.02}]}

---

{"reactant": "C[C@@]12O[C@]1(N)C(Cl)(Cl)N2O", "reactions_ev": [{"product": "C/C(=C(/N)[O-])[N+](O)=C(Cl)Cl", "reaction_energy": -0.18, "error": 0.03}, {"product": "C/C(=N\\O)OC(N)=C(Cl)Cl", "reaction_energy": -1.03, "error": 0.03}]}

---

{"reactant": "C=C1OC1F.CN(N)SN", "reactions_ev": [{"product": "C=C([O-])C(F)[N+](C)(N)SN", "reaction_energy": -0.51, "error": 0.03}, {"product": "C=C(NN(C)SN)C(O)F", "reaction_energy": -1.9, "error": 0.03}]}